Calculated reactions, lowest barriers found (gas phase, no zero-point energy; reactants and products apart; closed-shell steps only)

reaction, barrier, reaction energy (kcal/mol)
C[C@@H]1[C@H]2N1C2(C)C >> C/C=C/N=C(C)C  36 ± 1  -28 ± 1
C[C@@H]1[C@H]2N1C2(C)C >> CC1[C-]2[NH+]1C2(C)C  54 ± 1  41 ± 1
C[C@@H]1[C@H]2N1C2(C)C >> C=C(C)[C@H]1N[C@@H]1C  74 ± 1  -13 ± 1
C[C@@H]1[C@H]2N1C2(C)C >> C=CC1NC1(C)C  74 ± 1  -13 ± 1
C=C1CNN1O.CNNC(C)C >> CC(C)NNCCC1CNN1O  66 ± 2  -25 ± 1
C=CC1(OC)NN1 >> C=O.CC=C1NN1  59 ± 1  22 ± 1
C=CC1(OC)NN1 >> C=CC1=NN1.CO  62 ± 1  27 ± 1
C=CC1(OC)NN1 >> C=CC(=O)NNC  69 ± 1  -37 ± 1
C=CC1(OC)NN1 >> C=C=C(NN)OC  73 ± 1  9 ± 1
N=C=C=COO.S=CC1CN=N1 >> N=C=C(/C=[O+]\[O-])[C@@H](S)[C@@H]1CN=N1  12 ± 1  -15 ± 1
CC(C)OC(F)C(C)C >> CC(C)=COC(C)C.F  52 ± 1  19 ± 1
CC(C)OC(F)C(C)C >> CC(C)C(=O)F.CCC  90 ± 2  -3 ± 1
CC(C)OC(F)C(C)C >> C=CC.CCC.O=CF  90 ± 1  29 ± 1
CC(C)OC(F)C(C)C >> CC(C)=O.CC(C)CF  119 ± 2  10 ± 1
C[C@@H]1C(=S)CN[C@@H]1F >> CC1C=NCC1=S.F  42 ± 1  13 ± 1
C[C@@H]1C(=S)CN[C@@H]1F >> C[C@@H]1[C@@H]2S[C@@H]2N[C@@H]1F  46 ± 1  1 ± 1
C[C@@H]1C(=S)CN[C@@H]1F >> CC1=C(S)CNC1F  52 ± 1  1 ± 1
C[C@@H]1C(=S)CN[C@@H]1F >> CC1=C([S-])C[NH2+]C1F  59 ± 1  29 ± 1
C[C@@H]1C(=S)CN[C@@H]1F >> C/C=C(\S)C/N=C/F  59 ± 1  17 ± 1
C[C@@H]1C(=S)CN[C@@H]1F >> C/C=C(/S)C/N=C\F  66 ± 2  18 ± 1
C[C@@H]1C(=S)CN[C@@H]1F >> C[C@H]1[C@@H](F)N2C[C@@]12S  73 ± 1  36 ± 1